[1,3] hydrogen shift, calculated (electronic energies, gas phase; closed-shell steps only; from a machine-learned potential, ±0.5 kcal/mol)

barrier in kcal/mol
N=C=C(CO)C(N)NN → N=C=C(CO)C([NH3+])[N-]N: 55
O=C1NC(=O)P2NC12 → O=C1N=C(O)P2NC12: 52
O=C=C1COC1(F)OC=O → O=COC1(F)OC=C1C=O: 84
CC(/C=C(/N)O)NCN → CC(/[C-]=C(/N)O)[NH2+]CN: 69
CC1CC=CC(=O)C1 → CC1CC=C=C(O)C1: 73
O/N=C1/CCN(NS)C1 → ONC1=CCN(NS)C1: 82
O=C1C=CCC(C(=O)O)C1 → O=C(O)C1C=C(O)C=CC1: 69
CC(=O)C(C=O)=C(C)C → C=C(O)C(C=O)=C(C)C: 69
O=C1C=CCCC1 → OC1=CCCC=C1: 70
CC(=O)C1CC=CC(=O)C1 → C=C(O)C1CC=CC(=O)C1: 69